Calculated relative energies of isomers, kcal/mol (gas phase, electronic energies; best shapes found)

CC/C=C\C1=NCSC(F)S1 < CCC=C=C1NCSC(F)S1 < C=NC(=C=CCC)SC(F)S < CCC=C=C=NCSC(F)S
0.0, 23.7 ± 0.8, 38.2 ± 0.8, 44.0 ± 0.8

C/C(C=N)=C(/C=N)CCl < C/C(=C/N)C(=C=N)CCl < CC1=C[NH2+]C([NH-])=C1CCl < CC1=C[NH2+][N-]C=C1CCl < C/C(C=N)=C(/[C]N)CCl
0.0, 6.6 ± 0.6, 13.5 ± 0.6, 28.5 ± 0.6, 33.2 ± 0.6

CN=C=C(C)/C(F)=N\C < C=N/C(F)=C(C)\C=N/C < C=N/C(F)=C(/C)[C]NC
0.0, 1.2 ± 0.6, 27.8 ± 0.6

N#CC1(Cl)CCSC1=O < N#CC(=O)C1(Cl)CCS1 < N#C[C@]12OCC[C@@]1(Cl)S2
0.0, 24.4 ± 0.6, 25.7 ± 0.6

C[C@]12CSC[C@H]1O[C@@H](Br)O2 < C=C1CSC[C@H]1O[C@H](O)Br < C=C(C)[C@@H](C=S)O[C@H](O)Br
0.0, 15.6 ± 0.7, 34.3 ± 0.7

COC(F)(C=O)CCS < O[C@H]1CO[C@]1(F)CCS < OCC(O)/C(F)=C/CS
0.0, 2.2 ± 0.6, 4.0 ± 0.6

CCC(C=O)NC < C=NC(CC)CO < C/C=C/C(O)NC < CC[C@H]1[C@@H](O)N1C < CC/C=[N+](\C)[CH-]O < CC/C=[N+](/C)[CH-]O
0.0, 3.3 ± 0.5, 4.1 ± 0.5, 14.4 ± 0.5, 41.6 ± 0.5, 42.2 ± 0.5

C/N=C1\CNP1F < C=N/C(CN)=P/F < CNC12CN1P2F
0.0, 13.1 ± 0.5, 21.3 ± 0.5

N[C@H]1S[C@@H]2CCN[C@@H]2C1=O < C=C[C@H]1S[C@H](N)C(=O)[C@H]1N < C/C=C/SC(N)C(=O)C=N
0.0, 12.5 ± 0.7, 24.2 ± 0.7

CC(C=O)C=C=O < C/C=C/OC=C=O < C#COC(O)C=C < C#CO[C@H]1O[C@@H]1C
0.0, 27.9 ± 0.3, 45.8 ± 0.3, 57.3 ± 0.3